Calculated reactions, lowest barriers found (gas phase, electronic energies; products apart; closed-shell steps only)

N#CO/C(N)=N/CN

| product | barrier (kcal/mol) | reaction energy (kcal/mol) | kind |
|---|---|---|---|
| C=NC(=N)OC#N.N | 25.6 ± 0.6 | +23.8 ± 0.6 | loss of ammonia |

---

CCC(=O)C(=O)COC

| product | barrier (kcal/mol) | reaction energy (kcal/mol) | kind |
|---|---|---|---|
| C/C=C(/O)C(=O)COC | 72.5 ± 0.4 | +7.8 ± 0.4 | [1,3] hydrogen shift |
| C.CCC(=O)C(=O)C=O | 87.4 ± 2.0 | +5.8 ± 0.4 | loss of methane |